Isomers, calculated energies in kcal/mol (gas phase, no zero-point energy; best shapes found; ±0.5 kcal/mol)

isomer,energy
C=C=C/C(C)=N/C,0
C=C(C#CC)NC,2
C=C=C=C(C)NC,10
C=C=[C-]C(=C)[NH2+]C,62